Computed reactions, easiest found (gas phase, electronic energies; products apart; closed-shell steps only; from a machine-learned potential, ±0.7 kcal/mol)

Start: C=C(CBr)C(O)CC(C)C
* C=C(/C=C/C(C)C)CBr.O, reaction energy 7.8 kcal/mol, activation energy 69.5 kcal/mol  (loss of water)
* C=C(/C=C\C(C)C)CBr.O, reaction energy 11.3 kcal/mol, activation energy 74.4 kcal/mol  (loss of water)
* C=C(C=O)CBr.CC(C)C, reaction energy 10.4 kcal/mol, activation energy 88.5 kcal/mol
* C=CCBr.CC(C)CC=O, reaction energy 14.5 kcal/mol, activation energy 90.8 kcal/mol
* CC1(C)C[C@@H](CBr)[C@H](O)C1, reaction energy -19.3 kcal/mol, activation energy 99.3 kcal/mol